[1,3] shift of a group, calculated barrier and reaction energy (electronic energies, gas phase; closed-shell steps only; machine-learned potential)

barrier, reaction energy in kJ/mol
CC1(N=S)CC1=S → CC1=NSC(=S)C1: 37 ± 9, -272 ± 9
C/N=C(/OC=O)C(C)N → CC(N)C(=O)N(C)C=O: 91 ± 3, -92 ± 3
CNCC(Cl)(Br)C#COCN → CNCC(Cl)(Br)C(=C=O)CN: 120 ± 3, -139 ± 3
CPC(N=O)N1CC1 → CPO/N=C/N1CC1: 161 ± 3, -100 ± 2
C/C=C(/C)C(N)C=S → C/C(=C\N)C(C)C=S: 177 ± 2, -15 ± 2
C[C@H](Br)S/C=C/[C@@H]1CO1 → C[C@H](Br)S[C@H]1C=COC1: 219 ± 3, -96 ± 3
C=C=C1CC(CBr)O1 → C=C1C(=O)CC1CBr: 221 ± 9, -134 ± 2
NC(=O)N(Cl)Cl → N/C(=N\Cl)OCl: 221 ± 9, 97 ± 2
CC(C)[C@H]1CC=C=C[C@@H]1C → C#C[C@H]1C[C@H](C(C)C)[C@H]1C: 259 ± 9, -30 ± 2
CC/C=C/CF → C=CC(F)CC: 261 ± 2, -7 ± 2
CSC1=NCCC1=S → CN1CCC(=S)C1=S: 280 ± 2, -12 ± 2
NC1=C(O)CC(Br)=C1BO → NC1=C=C(Br)CC1(O)BO: 303 ± 3, 186 ± 3
CN/C=N/C(C)OC → COC(C)N(C)C=N: 315 ± 2, -5 ± 2
CSC(Cl)C1=NOCO1 → CS[C@H](Cl)[C@]1(N=O)CO1: 318 ± 9, 156 ± 3
C[C@H]1N=CN[C@@H]1C → C[C@H]1[C@@H](C)N1C=N: 324 ± 9, 113 ± 2